Calculated relative energies of isomers, kcal/mol (electronic energies, gas phase; best shapes found; ±0.6 kcal/mol)

| isomer | energy |
|---|---|
| CC(=O)/C=C(/C)C(C)[SiH3] | 0.0 |
| C/C(O)=C/C(C)=C(/C)[SiH3] | 9.0 |
| CC1=C[C@](C)(O)[C@@]1(C)[SiH3] | 20.4 |